Computed barriers for different R in [R]C1=CC1 with nitrone ([3+2] cycloaddition) (electronic energies, gas phase; relative to separate molecules; lowest routes found; ±3 kJ/mol)

R = isopropenyl: C=C(C)C1=CC1.C=[N+](C)[O-] → C=C(C)[C@@]12C[C@@H]1CN(C)O2

barrier, kJ/mol
C=[N+](C)[O-].COC(=O)C1=CC1 → COC(=O)[C@@]12C[C@@H]1CN(C)O2: 5
C1=CC1.C=[N+](C)[O-] → CN1C[C@@H]2C[C@@H]2O1: 25
C=[N+](C)[O-].SC1=CC1 → CN1C[C@@H]2C[C@]2(S)O1: 25
C#CC1=CC1.C=[N+](C)[O-] → C#C[C@@]12C[C@@H]1CN(C)O2: 30
C=[N+](C)[O-].ClCC1=CC1 → CN1C[C@@H]2C[C@]2(CCl)O1: 30
C=C(C)C1=CC1.C=[N+](C)[O-] → C=C(C)[C@@]12C[C@@H]1CN(C)O2: 30
C=[N+](C)[O-].NC1=CC1 → CN1C[C@@H]2C[C@]2(N)O1: 31
C=[N+](C)[O-].CC1=CC1 → CN1C[C@@H]2C[C@]2(C)O1: 32
C1=C(C2CC2)C1.C=[N+](C)[O-] → CN1C[C@@H]2C[C@]2(C2CC2)O1: 36